Isomers, calculated energies in kJ/mol (gas phase, electronic energies; best shapes found)

| isomer | energy |
|---|---|
| CCC#CC1CP1 | 0 |
| CCC#C/C=C/P | 9 ± 2 |
| CC=C=C=CCP | 46 ± 2 |

| isomer | energy |
|---|---|
| C/C=C(\CC)C(C)=O | 0 |
| C=CC(CC)C(C)=O | 28 ± 1 |
| CCC1=C(C)OC1C | 102 ± 1 |

| isomer | energy |
|---|---|
| CC1SCCC=C1O[SiH3] | 0 |
| C[C@H]1SCC[C@H]([SiH3])C1=O | 47 ± 3 |
| CC1SCCC([SiH3])=C1O | 83 ± 3 |
| CC1=C(O)C([SiH3])CCS1 | 84 ± 3 |
| C=C[C@H]([SiH3])C(=O)[C@@H](C)S | 123 ± 3 |
| CCSCCC([SiH3])=C=O | 123 ± 3 |
| CC(=C=O)SCCC[SiH3] | 147 ± 3 |
| C/C=C(\O)C([SiH3])CC=S | 167 ± 3 |
| C/C=C(/O)C([SiH3])CC=S | 175 ± 3 |

| isomer | energy |
|---|---|
| C=C1N=[NH+]N=C1[O-] | 0 |
| C=C=C1[N-][NH+]=NO1 | 290 ± 9 |
| C=C1[N-]N[N+]1=C=O | 309 ± 9 |
| C=C1C2=NNN1O2 | 622 ± 9 |

| isomer | energy |
|---|---|
| FCC1=NCCCS1 | 0 |
| F/C=C1/NCCCS1 | 49 ± 2 |
| FCC(=S)N1CCC1 | 63 ± 2 |
| C=CC/N=C(\S)CF | 86 ± 2 |
| FC/C=N/CCC=S | 102 ± 2 |
| C=CSC(CF)N=C | 122 ± 2 |
| FC[C]N1CCCS1 | 201 ± 2 |

| isomer | energy |
|---|---|
| C#CPC(/C=C\S)=C\O | 0 |
| C#CP/C(=C/C=S)CO | 20 ± 3 |
| C#CP[C@H]1[C@@H](O)[C@@H]1C=S | 49 ± 3 |